Calculated relative energies of isomers, kcal/mol (electronic energies, gas phase; best shapes found)

| isomer | energy |
|---|---|
| C/C([O-])=C\C(=O)C[SiH3] | 0.0 |
| C=C(/C=C(\C)[O-])O[SiH3] | 6.2 ± 0.6 |
| CC(=O)C/C([O-])=C\[SiH3] | 10.1 ± 0.6 |
| C/C([O-])=C\C(O)=C\[SiH3] | 19.2 ± 0.6 |
| C=C([O-])/C=C(\O)C[SiH3] | 30.0 ± 0.6 |
| CC(O)=C=C([O-])C[SiH3] | 41.4 ± 0.6 |

| isomer | energy |
|---|---|
| CC(=O)C(=S)C=N | 0.0 |
| CC(=O)C(S)=C=N | 1.9 ± 0.5 |
| C/C(O)=C(/[S-])C#[NH+] | 15.1 ± 0.5 |
| CC(=O)C([S-])=C=[NH2+] | 27.0 ± 0.5 |
| C=C([O-])C(=[SH+])C=N | 35.8 ± 2.1 |

| isomer | energy |
|---|---|
| CS(=O)C1C=CC2=C1CC=C2 | 0.0 |
| CS(=O)C1C=CC2=CC=CC21 | 3.4 ± 0.8 |
| C[S+](O)C1=C[CH-]C2=CC=CC21 | 27.0 ± 0.8 |
| C[S+]1OC2CC=C3[CH-]C=C1C32 | 35.3 ± 0.8 |

| isomer | energy |
|---|---|
| C/N=C/C(N)CCO[SiH3] | 0.0 |
| CN([SiH3])[C@H]1OCC[C@@H]1N | 4.7 ± 0.6 |
| CN1OCC[C@H](N)[C@H]1[SiH3] | 47.2 ± 0.6 |

| isomer | energy |
|---|---|
| C=C(C)C/C(=C\C)N(C)C | 0.0 |
| C=C1C[C@H](C)[C@@]1(C)N(C)C | 7.8 ± 0.7 |
| C=CC[C@@]1(C)C[C@@H]1N(C)C | 10.0 ± 0.7 |
| C[C@H]1C[C@@]2(C)C[C@@]12N(C)C | 11.2 ± 0.7 |

| isomer | energy |
|---|---|
| C=NC1=NCC=C[SiH]1CN | 0.0 |
| C=NC1=NCC[C@H]2NC[Si@@H]12 | 12.2 ± 0.7 |
| CN=C=NCCC1[NH+]2C[Si-]12 | 32.5 ± 0.7 |
| C=N/C=N/CC[C@H]1N2C[Si@H]12 | 39.6 ± 0.7 |

| isomer | energy |
|---|---|
| C=C(C=O)C(S)Br | 0.0 |
| BrC1SC12COC2 | 22.5 ± 0.5 |
| SC(Br)C1=COC1 | 26.8 ± 0.5 |
| Br[SH+]/C=C1/[CH-]OC1 | 47.5 ± 0.5 |
| S[C@H](Br)[C@H]1C=[O+][CH-]1 | 74.1 ± 2.1 |

| isomer | energy |
|---|---|
| C[C@H]1CC2=C(CC2)[Si@@H](C)C1 | 0.0 |
| C=C/C=C1/CCC1[SiH](C)C | 12.8 ± 0.7 |
| C/C=C\C1=C([SiH](C)C)CC1 | 12.8 ± 0.7 |
| C=CC=C=C(CC)[SiH](C)C | 17.3 ± 0.7 |
| CC/C=C1/CCC1=[Si](C)C | 34.5 ± 0.7 |
| CC/C=C1\[C@H]2C[C@@]12[SiH](C)C | 36.6 ± 0.7 |

| isomer | energy |
|---|---|
| CN1CC(O)OC1=S | 0.0 |
| CN(CC=O)C(=O)S | 4.2 ± 0.6 |
| CN(CC=O)C(O)=S | 5.0 ± 0.6 |
| CN(/C=C/O)C(O)=S | 12.7 ± 0.6 |
| CS/C(O)=N/CC=O | 14.6 ± 0.6 |
| CN1C=COC1(O)S | 25.8 ± 0.6 |
| C=COS/C(O)=N\C | 43.0 ± 0.6 |

| isomer | energy |
|---|---|
| C=C(C)C1CNC(=O)S1 | 0.0 |
| C=C(C)C1CN=C(O)S1 | 12.4 ± 0.6 |
| C=C(C)C(S)CN=C=O | 16.0 ± 0.6 |
| C=C(C)C(=S)CNC=O | 18.1 ± 0.6 |
| C=NC(=O)SCC(=C)C | 26.1 ± 0.6 |
| C[C@H]1COC2=NC[C@H]1S2 | 57.0 ± 0.6 |